[1,2] shift of a group, calculated reaction energy and barrier (gas phase, no zero-point energy; closed-shell steps only)

reaction energy, barrier in kcal/mol
COc1ccc(C([O-])C(C)=O)cc1 | COc1ccc(O/C=C(/C)[O-])cc1 | 10.3 ± 0.5 | 69.2 ± 2.1
O=C(O)B1CC1 | [O+]#C[B-]1(O)CC1 | -26.1 ± 0.4 | 12.7 ± 0.4
CC(=O)C([O-])c1ccncc1 | CC(=O)OC=C1C=C[N-]C=C1 | 1.0 ± 0.8 | 13.4 ± 0.8
CB1C(=N)OC1(C)C | CC1=[O+]C(=N)[B-]1(C)C | 9.8 ± 0.6 | 24.0 ± 0.6
C1=NCNON1 | [O-][NH+]1CN=CN1 | -5.3 ± 0.4 | 22.2 ± 2.0
CC(=O)C([O-])O | CC([O-])(O)C=O | 0.2 ± 0.2 | 10.7 ± 0.2
CC(=O)C([O-])c1ccco1 | CC(=O)O[CH-]c1ccco1 | 9.7 ± 0.4 | 19.2 ± 0.4
CC(=O)C([O-])CF | CC([O-])(C=O)CF | -0.1 ± 0.5 | 24.4 ± 0.5